Computed barriers for different R in [R]C1C=CC=CC1=O (hydrogen shift) (gas phase, no zero-point energy; closed-shell steps only; lowest routes found; machine-learned potential, ±0.5 kcal/mol)

R = difluoromethyl: O=C1C=CC=CC1C(F)F → Oc1ccccc1C(F)F

| R | barrier (kcal/mol) | reaction energy (kcal/mol) |
|---|---|---|
| methylsulfinyl | 38 | -24 |
| cyano | 52 | -27 |
| ethynyl | 53 | -28 |
| propynyl | 53 | -29 |
| fluoromethyl | 54 | -21 |
| tert-butyl | 57 | -18 |
| methyl | 57 | -20 |
| difluoromethyl | 57 | -19 |
| methoxymethyl | 58 | -23 |
| 2-hydroxyethyl | 61 | -18 |
| trifluoromethoxy | 61 | -24 |
| fluoro | 65 | -25 |